Computed reactant, transition state and product (gas phase, electronic energies; from a machine-learned potential, ±3 kJ/mol)

C=CNC(C=C)C(=C)C → C=C(C)/C=C/CCC=N ([3,3] sigmatropic shift)

Start (Å)
C 1.68 2.35 -1.35
C 1.15 1.40 -0.57
N 0.99 0.06 -0.91
C -0.17 -0.66 -0.35
C -1.46 -0.14 -0.90
C -2.32 -0.89 -1.59
C -0.09 -0.65 1.16
C 1.23 -1.08 1.74
C -1.13 -0.35 1.93
H 1.83 3.34 -0.97
H 1.99 2.14 -2.37
H 0.84 1.63 0.44
H 1.09 -0.11 -1.90
H -0.05 -1.70 -0.67
H -1.66 0.92 -0.75
H -3.23 -0.47 -2.00
H -2.14 -1.94 -1.75
H 2.02 -0.38 1.48
H 1.17 -1.16 2.83
H 1.53 -2.05 1.34
H -1.06 -0.39 3.01
H -2.09 -0.06 1.51

Saddle point (Å), 165 kJ/mol above the start
C 0.60 1.80 -2.17
C 0.97 1.66 -0.85
N 1.48 0.57 -0.29
C -0.29 -0.71 0.03
C -1.29 0.07 -0.54
C -1.34 0.32 -1.89
C -0.17 -1.00 1.47
C 1.10 -1.67 1.89
C -1.14 -0.69 2.34
H 0.20 2.74 -2.54
H 0.95 1.09 -2.91
H 0.66 2.44 -0.15
H 1.77 -0.06 -1.05
H 0.22 -1.41 -0.63
H -1.89 0.69 0.12
H -2.09 0.98 -2.30
H -0.82 -0.32 -2.58
H 1.95 -1.03 1.67
H 1.09 -1.90 2.96
H 1.23 -2.61 1.35
H -1.02 -0.92 3.39
H -2.06 -0.23 2.04

Product (Å), -39 kJ/mol from the start
C 0.51 1.56 -2.12
C 1.83 1.48 -1.42
N 2.98 1.46 -1.95
C -0.47 -0.89 0.33
C -0.75 0.17 -0.42
C -0.36 0.32 -1.86
C -0.86 -1.07 1.74
C 0.09 -1.87 2.58
C -2.00 -0.58 2.23
H -0.03 2.45 -1.77
H 0.68 1.68 -3.19
H 1.79 1.41 -0.33
H 2.90 1.53 -2.97
H 0.13 -1.69 -0.10
H -1.29 1.00 0.02
H -1.27 0.41 -2.47
H 0.17 -0.58 -2.19
H 1.08 -1.40 2.61
H -0.27 -1.96 3.60
H 0.23 -2.86 2.17
H -2.26 -0.70 3.28
H -2.70 -0.05 1.61

Changing bonds at start, saddle and product (Å; atoms numbered as listed): N3-C4 1.47, 2.20, 4.76; C1-C6 5.15, 2.46, 1.54